Calculated reaction energies (gas phase, no zero-point energy; ±3 kJ/mol)

{"reactant": "C=C(C)N1[C@@H](C)S[C@H]1O", "reactions_kj_mol": [{"product": "C=C(C)N(C=O)C(C)S", "reaction_energy": -53}, {"product": "C=C(C)NC(C)SC=O", "reaction_energy": -28}]}